Easiest computed reactions found for Clc1ccc(C2CO2)cc1, by partner (electronic energies, gas phase; relative to separate molecules; closed-shell steps only; ±0.8 kcal/mol)

barrier and reaction energy in kcal/mol
nitrone → CN1C[C@@H]2C([C@@H]3CO3)=CC=C(Cl)[C@@H]2O1   22   0
1,3-butadiene → C=C[C@@H]1C[C@@H]2C=C([C@@H]3CO3)[C@H]1C=C2Cl   34   +3
methanol → COCC(O)c1ccc(Cl)cc1   47   -28
vinyl alcohol → O[C@@H]1C[C@@H]2C=C([C@H]3CO3)[C@H]1C=C2Cl   34   0
hydroxylamine → ONCC(O)c1ccc(Cl)cc1   48   -34
methylamine → CNCC(O)c1ccc(Cl)cc1   46   -33
silane → [SiH3]OCCc1ccc(Cl)cc1   47   -63
hydrogen bromide → Cl[C@H]1C=C[C@@](Br)([C@@H]2CO2)C=C1   41   +14
borane → B[C@@H]1C=C(Cl)CC=C1[C@@H]1CO1   38   -3